Ring closure (ring of 4): 12 computed examples (gas phase, electronic energies; closed-shell steps only; ±0.02 eV)

(barrier; eV)
S=C/C=C/C1CC1 | C1=CC(C2CC2)S1 | 1.20
C=C=C(N)/C(=C/[SiH3])CCl | C=C1C(N)=C(CCl)C1[SiH3] | 1.41
C=C(S)N=C=CCO | OC/C=C1/CC(S)=N1 | 1.46
S=C=C(Br)C1=CCO1 | S=C1C(Br)=C2OCC12 | 1.54
C=C(CC)N=C=C=CO | CCC1=NC(=C=CO)C1 | 1.59
C=C/C=C/OC=N | N=COC1C=CC1 | 1.76
C=C/C(=C\PC)CF | CPC1CC=C1CF | 1.90
C=C(C)C(=C)C(C)CCO | CC1=C(C(C)CCO)CC1 | 1.96
C=C/C=C1/OC=C(S)O1 | SC1=COC2(C=CC2)O1 | 2.05
C=C(CC)C(=N)SCC | CCSC1=C(CC)CN1 | 2.24
C=N/C(C)=C(/C)O | CC1=NCC1(C)O | 2.43
C=C(Cl)C(=N)O | OC1=C(Cl)CN1 | 2.66